Loss of formaldehyde, calculated barrier and reaction energy (gas phase, no zero-point energy; products apart; closed-shell steps only)

barrier, reaction energy in kcal/mol
C=C(OCO)N(C)OC → C=O.CON(C)C(C)=O: 24.6 ± 0.6, -8.7 ± 0.6
C=C(C)CC(=O)SCO → C=C(C)CC(O)=S.C=O: 24.9 ± 0.6, 24.7 ± 0.6
CCC(=C=C(N)N)OC → C=O.CCC#CC(N)N: 53.1 ± 0.7, 22.2 ± 0.6
NC#CCOCO → C=C=C(N)O.C=O: 56.3 ± 0.5, 10.8 ± 0.5
C/C(=C/S)C(Cl)(C=O)CO → C/C(C=S)=C(/Cl)CO.C=O: 56.6 ± 0.7, 25.2 ± 0.7
COP(=O)(OC)OCN → C=O.COP(N)(=O)OC: 61.1 ± 0.6, 23.6 ± 0.6
C=CC(=C)C(C)(C)CO → C=CC(=C)C(C)C.C=O: 92.0 ± 0.4, 18.3 ± 0.4
CC/C=C/C(CO)CO → C=O.CC/C=C/CCO: 94.3 ± 0.4, 20.9 ± 0.4
COC(=O)COP(=O)(OC)OC → C=O.COP(=O)(OC)OC[C]O: 110.0 ± 0.8, 84.1 ± 0.8